[R]C=CCO: calculated barriers against R (gas phase, electronic energies; closed-shell steps only; lowest routes found; machine-learned potential)

R = carbamoyl: NC(=O)/C=C/CO → NC(=O)CC1CO1

barrier, reaction energy (kcal/mol)
methoxycarbonyl: 68.2 ± 0.3, +12.1 ± 0.3
trimethylsilyl: 69.0 ± 0.6, +10.1 ± 0.6
silyl: 69.5 ± 0.3, +10.3 ± 0.3
fluoromethyl: 70.4 ± 0.4, +8.8 ± 0.4
carbamoyl: 70.6 ± 0.5, +9.9 ± 0.5
difluoromethyl: 70.6 ± 0.5, +7.9 ± 0.5
chloromethyl: 71.0 ± 0.4, +9.3 ± 0.4
methoxymethyl: 72.3 ± 0.3, +8.7 ± 0.3
tert-butyl: 72.3 ± 0.3, +10.5 ± 0.3
isopropyl: 72.4 ± 0.3, +10.4 ± 0.3
ethyl: 72.4 ± 0.2, +10.3 ± 0.2
methyl: 72.7 ± 0.2, +10.6 ± 0.2
2-hydroxyethyl: 72.9 ± 0.3, +8.5 ± 0.3
bromo: 73.0 ± 0.3, +8.4 ± 0.3
oxiranyl: 73.3 ± 0.3, +10.4 ± 0.3
methylthio: 74.1 ± 0.4, +12.2 ± 0.4
trifluoromethoxy: 75.0 ± 0.6, +10.7 ± 0.6
methoxy: 79.1 ± 0.3, +15.4 ± 0.2
dimethylamino: 79.2 ± 0.5, +15.7 ± 0.5